Calculated reaction energies (electronic energies, gas phase; products apart; closed-shell steps only; machine-learned potential, ±0.6 kcal/mol)

CC(C)CC(=O)N(C)CS(C)(=O)=O

| product | reaction energy (kcal/mol) |
|---|---|
| CC(C)/C=C(\[O-])[NH+](C)CS(C)(=O)=O | 40.5 |


CC(=O)N(C)CC1CO1

| product | reaction energy (kcal/mol) |
|---|---|
| CC(=O)N(C)CCC=O | -20.6 |
| CC(=O)N(C)/C=C/CO | -14.6 |
| CC(=O)CN(C)C(C)=O | -28.7 |
| C=C(O)N(C)CC1CO1 | 24.1 |
| C=C([O-])[NH+](C)CC1CO1 | 40.0 |


CN(C)C(=O)CC(=O)O

| product | reaction energy (kcal/mol) |
|---|---|
| C=C(O)N(C)C.O=C=O | 19.2 |
| CNC.O=C1CC(=O)O1 | 38.9 |
| CN(C)/C(O)=C\C(=O)O | 18.8 |
| CN(C)C(=O)C=C(O)O | 8.9 |
| CN(C)C(=O)C=C=O.O | 34.8 |
| CN1CC(O)(O)CC1=O | 4.7 |